Hydrogen shift, calculated (gas phase, electronic energies; closed-shell steps only; machine-learned potential, ±0.6 kcal/mol)

barrier in kcal/mol
CC1OC=C(CN)O1 → CC1=[O+][C-](CN)CO1: 71.1
N[C@@H]1CC(=S)CC[C@@H]1N → N[C@H]1CC[C@@H]([S-])CC1=[NH2+]: 53.9
CN1C(F)=C=NCC1Cl → CN1[C@@H](F)C#[N+][CH-][C@@H]1Cl: 44.0
CC(=O)[C@@]1(C)O[C@H]2C[C@@H]1CN2 → CC(=O)[C@@]1(C)O[C@H]2[CH-][C@@H]1C[NH2+]2: 75.5
CC1=CO/C(=C\O)P1 → CC1=C[OH+]/C(=C\O)[P-]1: 70.8
C[C@@H]1CCN(NBr)[C@H](C)C1 → CC1[CH-]C[NH+](NBr)C(C)C1: 87.5